Computed reactions and barriers (electronic energies, gas phase; relative to separate molecules; products in contact; closed-shell steps only)

reactant: C=C(C)[CH:3]=[CH2:4].O=C(O)C[c:1]1cc[cH:2]cc1
product: C=C(C)[C@H:3]1[C@:1]2(CC(=O)O)C=C[C@@H:2](C=C2)[CH2:4]1
bonds: formed C1–C3, C2–C4
reaction energy: 0.24 ± 0.03 eV
barrier: 1.57 ± 0.03 eV

* * *

reactant: CC(O)O[CH2:2]Cl.O/[CH:1]=C(/Cl)C=S
product: CC(O)/[O+]=[CH:2]/Cl.O[CH2:1]/C(Cl)=C/[S-]
bonds: broken C2–H3; formed C1–H3
reaction energy: 2.39 ± 0.09 eV
barrier: 2.68 ± 0.09 eV

reactant: CC(O)O[CH2:3]Cl.O/C=C(/Cl)[CH:1]=[S:2]
product: C[C@H](O)O[C@H:3](Cl)[C@H:1](/C(Cl)=C\O)[SH:2]
bonds: broken C3–H4; formed C1–C3, S2–H4
reaction energy: -0.51 ± 0.04 eV
barrier: 3.40 ± 0.04 eV

* * *

reactant: C(/N=[C:2]=[CH2:1])=N/O[CH3:3]
product: C1=NO[CH2:3][CH2:1][CH:2]=N1
bonds: broken C3–H4; formed C1–C3, C2–H4
reaction energy: -0.86 ± 0.02 eV
barrier: 2.03 ± 0.02 eV

reactant: C=[C:1]=N/C=N\[O:2][CH3:3]
product: C=[C:1](/N=C\N=[O:2])[CH3:3]
bonds: broken O2–C3; formed C1–C3
reaction energy: -0.03 ± 0.09 eV
barrier: 2.66 ± 0.02 eV

reactant: C=C=N/[CH:1]=[N:2]\OC
product: C=C=N[C:1][NH:2]OC
bonds: broken C1–H3; formed N2–H3
reaction energy: 1.36 ± 0.02 eV
barrier: 3.02 ± 0.02 eV